Lowest calculated barriers found (gas phase, electronic energies; products apart; from a machine-learned potential, ±0.6 kcal/mol)

reaction, barrier, reaction energy (kcal/mol)
C=C=CC(C)(S)CO >> C#CC.CC(=S)CO  42.7  18.9
C=C=CC(C)(S)CO >> CC1=CC(C)(S)CO1  57.1  -28.1
C=C=CC(C)(S)CO >> C#C/C=C(/C)CO.S  59.8  20.7
C=C=CC(C)(S)CO >> C#CC.C=C(S)CO  61.3  25.0
C=C=CC(C)(S)CO >> C=C1CC(C)(S)CO1  64.1  -25.3
C=C=CC(C)(S)CO >> C=C1CC(C)(CO)S1  74.9  -18.2
CCC(=S)NC(C)C >> CC/C(S)=N\C(C)C  38.8  13.5
CCC(=S)NC(C)C >> C=CC.CCC(=N)S  60.0  34.1
CCC(=S)NC(C)C >> CCC(=N)SC(C)C  67.0  7.8
CCC(=S)NC(C)C >> C/C=C(\[S-])[NH2+]C(C)C  74.8  32.5
CCC(=S)NC(C)C >> CC.CC(C)N=C=S  88.8  15.3
CCC(=S)NC(C)C >> C.C/C=N/C(=S)CC  98.1  26.8
OC1=C(SS)CNCC1 >> O=C1CCNCC1=S.S  35.9  21.9
OC1=C(SS)CNCC1 >> OC1(S)CCNCC1=S  40.6  6.5
OC1=C(SS)CNCC1 >> OC1=C(SS)C[NH2+]C[CH-]1  61.7  34.0
OC1=C(SS)CNCC1 >> OC1=CCNCC1=S.S  62.2  17.9
OC1=C(SS)CNCC1 >> C=NCC(SS)C(=C)O  74.6  22.3
OC1=C(SS)CNCC1 >> CCNCC(=C=O)SS  92.8  17.7